Calculated start, saddle point and product (gas phase, no zero-point energy; ±0.6 kcal/mol)

C=CPC(C)CCS → C=CCCS.CC=P

Start (Å)
C 1.903 0.291 -3.205
C 0.709 0.571 -2.675
P 0.424 1.400 -1.090
C -0.325 0.031 -0.076
C 0.479 -1.263 -0.091
C -0.540 0.571 1.342
C -1.384 -0.351 2.209
S -1.647 0.283 3.887
H 2.819 0.482 -2.661
H 1.995 -0.126 -4.199
H -0.183 0.375 -3.263
H 1.747 1.279 -0.601
H -1.308 -0.145 -0.528
H 1.447 -1.108 0.389
H -0.037 -2.064 0.440
H 0.663 -1.601 -1.109
H -1.027 1.547 1.292
H 0.428 0.728 1.826
H -2.349 -0.546 1.741
H -0.893 -1.312 2.360
H -2.258 1.417 3.527

Saddle point (Å), 49.4 kcal/mol above the start
C 1.579 -0.128 -2.511
C 0.506 0.781 -2.703
P -0.097 1.686 -1.382
C -0.558 -0.183 -0.085
C 0.291 -1.260 -0.392
C -0.399 0.500 1.259
C -1.060 -0.320 2.361
S -0.878 0.411 4.011
H 2.431 0.243 -1.949
H 1.863 -0.773 -3.338
H -0.182 0.597 -3.522
H 1.108 1.725 -0.636
H -1.583 -0.267 -0.429
H 1.125 -1.463 0.270
H -0.109 -2.119 -0.918
H 1.074 -0.854 -1.603
H -0.841 1.499 1.250
H 0.660 0.623 1.490
H -2.116 -0.477 2.149
H -0.592 -1.301 2.436
H -1.561 1.533 3.757

Product (Å), 22.0 kcal/mol from the start
C 1.591 0.440 -2.622
C 0.334 1.246 -2.605
P -0.126 2.464 -1.559
C -0.639 -1.094 0.258
C 0.235 -1.993 -0.191
C -0.349 -0.108 1.348
C -1.187 -0.395 2.588
S -0.856 0.731 3.968
H 2.243 0.705 -1.793
H 2.131 0.598 -3.557
H -0.384 1.009 -3.387
H 1.037 2.439 -0.741
H -1.641 -1.076 -0.159
H 1.242 -2.039 0.205
H -0.030 -2.703 -0.962
H 1.359 -0.624 -2.557
H -0.573 0.903 1.001
H 0.709 -0.135 1.608
H -2.251 -0.377 2.352
H -0.957 -1.387 2.977
H -1.225 1.855 3.344

Changing bonds at start, saddle and product (Å; atoms numbered as listed): P3–C4 1.86, 2.32, 4.03; C5–H16 1.09, 1.50, 2.96; C1–H16 3.08, 1.27, 1.09